Calculated reaction energies (electronic energies, gas phase; ±0.7 kcal/mol)

CC/[C:1](C)=C(F)/C(C)=N\[CH3:2]>>CC[CH:1](C)/C(F)=C(/C)N=[CH2:2]
broken C2–H3; formed C1–H3
ΔE 2.3 kcal/mol

CC/C(C)=C(F)/C(C)=[N:1]\[CH3:2]>>CC/C(C)=C(\F)[C-](C)[NH+:1]=[CH2:2]
broken C2–H3; formed N1–H3
ΔE 25.8 kcal/mol